Computed reactions and their energies (electronic energies, gas phase; relative to the pair in contact; products in contact; closed-shell steps only; from a machine-learned potential, ±0.6 kcal/mol)

# CSCS(=O)(=O)OO.[Cl-]

| product | reaction energy (kcal/mol) | kind |
|---|---|---|
| CSC=S(=O)([O-])OO.Cl | 31.6 | hydrogen transfer between molecules |